Calculated relative energies of isomers, kJ/mol (gas phase, no zero-point energy; best shapes found)

OCC1=NSSC1 < O/C=C1/CSSN1 < O=C/C(CS)=N\S < OC1SC/C1=N\S < OC1SC/C1=N/S < O/C=C(/CS)N=S < OCC(C[S-])=[N+]=S
0, 29 ± 9, 70 ± 9, 80 ± 9, 83 ± 9, 111 ± 9, 216 ± 9

CC1=C(CO)N2BCC2C1 < CC1=CC2C[BH2-][N+]2=C1CO < CC1=C(CO)[N+]2=C(C[BH2-]2)C1 < C[C@H]1C[C@@H]2C=[BH-][N+]2=C1CO
0, 45 ± 3, 51 ± 3, 114 ± 3